Loss of hydrogen bromide, calculated (gas phase, electronic energies; products apart; closed-shell steps only)

(reaction energy, barrier; kJ/mol)
COC(C#CN)CBr | Br.C=C(C#CN)OC | 61 ± 2 | 244 ± 2
C[C@@H](Br)[C@@H]1[C@@H](C)C[C@@H]1S | Br.C=C[C@@H]1[C@@H](C)C[C@@H]1S | 102 ± 3 | 222 ± 3
CCCC/C(O)=C(\S)Br | Br.CCCCC(S)=C=O | 67 ± 3 | 263 ± 3
NC(=S)[C@@]1(Br)C=NC[C@@H]1O | Br.NC(=S)C1=CN=CC1O | 72 ± 3 | 150 ± 3
C[C@@H](N)[C@@](N)(F)CBr | Br.CC(N)CC(=N)F | 64 ± 3 | 237 ± 2
C[C@@H](Br)[C@@H]1[C@@H](C)C[C@@H]1S | Br.C/C=C1/[C@@H](C)C[C@@H]1S | 94 ± 3 | 222 ± 3
CNC/C(ON)=C(\Br)NO | Br.CNCC(=C=NO)ON | 97 ± 3 | 186 ± 3
O=C(Br)C1=NCCO1 | Br.O=C=C1N=CCO1 | 181 ± 3 | 274 ± 2
NCC(O)(Br)C(F)=C=O | Br.NCC(=O)C(F)=C=O | 40 ± 3 | 85 ± 3
COCC(O)(Br)CN(C)N | Br.COCC(=O)CN(C)N | 64 ± 3 | 128 ± 3
CC(C)(/N=N/[C@@H](S)Br)[C@H](O)Cl | Br.CC(C)(/N=N/C=S)C(O)Cl | 74 ± 3 | 172 ± 9
O=CCN=C=CCCBr | Br.C=CC=C=NCC=O | 75 ± 3 | 247 ± 3